Calculated reactions, lowest barriers found (electronic energies, gas phase; relative to separate molecules; products apart, ions in contact; closed-shell steps only; machine-learned potential)

reactant: NOCCCl.O=C=C1NC1=O
product: NC(=C=O)C(=O)NOCCCl
barrier: 0.63 ± 0.03 eV
reaction energy: -2.84 ± 0.03 eV

reactant: NOCCCl.O=C=C1NC1=O
product: [O-]C#CN/C(O)=[NH+]/OCCCl
barrier: 3.11 ± 0.04 eV
reaction energy: -1.02 ± 0.03 eV


reactant: C/N=C(\O)N(O)C(C)=C=C=S
product: CC1=C=C([S-])N(C)C(O)=[N+]1O
barrier: 1.14 ± 0.03 eV
reaction energy: 0.79 ± 0.03 eV

reactant: C/N=C(\O)N(O)C(C)=C=C=S
product: C=C(C#C[S-])/[N+](O)=C(/O)NC
barrier: 1.72 ± 0.03 eV
reaction energy: 0.73 ± 0.03 eV

reactant: C/N=C(\O)N(O)C(C)=C=C=S
product: Cc1nc(O)n(C)c1C#[S+].[OH-]
barrier: 1.86 ± 0.09 eV
reaction energy: 0.16 ± 0.09 eV

reactant: C/N=C(\O)N(O)C(C)=C=C=S
product: C/N=C(\O)[NH+]([O-])C(C)=C=C=S
barrier: 2.69 ± 0.03 eV
reaction energy: 1.58 ± 0.03 eV


reactant: CCC1=CC1(C)/C(O)=N/C
product: CCC1=C(C)C1.CN=C=O
barrier: 1.69 ± 0.03 eV
reaction energy: 0.27 ± 0.03 eV

reactant: CCC1=CC1(C)/C(O)=N/C
product: CCC1=CC1C.CN=C=O
barrier: 4.26 ± 0.09 eV
reaction energy: 0.39 ± 0.03 eV


reactant: C[BH2-]/[O+]=C(\Cl)CCC(C)=O
product: BC.CC(=O)CC=C=O.Cl
barrier: 2.20 ± 0.03 eV
reaction energy: 1.52 ± 0.03 eV

reactant: C[BH2-]/[O+]=C(\Cl)CCC(C)=O
product: CBOC(Cl)CCC(C)=O
barrier: 2.28 ± 0.03 eV
reaction energy: -1.83 ± 0.03 eV

reactant: C[BH2-]/[O+]=C(\Cl)CCC(C)=O
product: C[BH2-]/[O+]=C(\Cl)C/C=C(/C)O
barrier: 3.15 ± 0.03 eV
reaction energy: 0.44 ± 0.03 eV

reactant: C[BH2-]/[O+]=C(\Cl)CCC(C)=O
product: C[BH2-][OH+]/C(Cl)=C\CC(C)=O
barrier: 3.41 ± 0.03 eV
reaction energy: 0.54 ± 0.03 eV


reactant: CCC1[BH2-][NH2+]N1.CO/C(Br)=C/F
product: CCC1[BH2-][NH+](C(Br)(CF)OC)N1
barrier: 2.55 ± 0.04 eV
reaction energy: -1.17 ± 0.04 eV


reactant: C/N=C1/NCOC=C1C
product: CNC1=NCOC=C1C
barrier: 1.73 ± 0.03 eV
reaction energy: -0.38 ± 0.03 eV


reactant: CC(=N)C1(C)OCNO1
product: C=[NH+][O-].CC(=N)C(C)=O
barrier: 1.31 ± 0.03 eV
reaction energy: 0.90 ± 0.03 eV

reactant: CC(=N)C1(C)OCNO1
product: CC(=N)C(C)(O)OC=N
barrier: 2.77 ± 0.09 eV
reaction energy: -1.70 ± 0.03 eV

reactant: CC(=N)C1(C)OCNO1
product: C=NOC(C)=O.CC=N
barrier: 3.25 ± 0.03 eV
reaction energy: 0.34 ± 0.03 eV


reactant: C[C@H](N)[C@@](O)(P)S
product: CC(N)C(P)=S.O
barrier: 1.72 ± 0.02 eV
reaction energy: 0.44 ± 0.02 eV

reactant: C[C@H](N)[C@@](O)(P)S
product: CC(N)C(=O)P.S
barrier: 1.95 ± 0.02 eV
reaction energy: 0.42 ± 0.02 eV

reactant: C[C@H](N)[C@@](O)(P)S
product: CC(N)C(O)=P.S
barrier: 1.98 ± 0.02 eV
reaction energy: 0.72 ± 0.02 eV

reactant: C[C@H](N)[C@@](O)(P)S
product: CC(N)C(=P)S.O
barrier: 2.44 ± 0.02 eV
reaction energy: 0.46 ± 0.02 eV